Calculated reactions, lowest barriers found (gas phase, electronic energies; reactants and products apart; closed-shell steps only; from a machine-learned potential, ±2 kJ/mol)

From CCCPOC.COC1C=NC1

| product | barrier (kJ/mol) | reaction energy (kJ/mol) | kind |
|---|---|---|---|
| CCCPOC[C@@H]1NC[C@@H]1OC | 357 | -104 | addition |

From C=C(N)O/C(=C/N)CC

| product | barrier (kJ/mol) | reaction energy (kJ/mol) | kind |
|---|---|---|---|
| C=C=N.CCC(=O)CN | 219 | 54 |  |
| C=C=N.CC/C(O)=C\N | 262 | 105 |  |

From C[C@@H]1CO[Si@@H](O)B1N

| product | barrier (kJ/mol) | reaction energy (kJ/mol) | kind |
|---|---|---|---|
| C[C@@H]1C[OH+][Si@@H]([O-])B1N | 198 | 179 | [1,3] hydrogen shift |
| C/C=C\O[SiH](O)BN | 223 | 76 |  |
| CC(BN)CO[SiH]=O | 243 | 84 |  |
| CC1=[B-](N)[SiH](O)[OH+]C1 | 288 | 242 | hydrogen shift |
| CCCO[SiH](O)B=N | 322 | 69 |  |
| CCCO[SiH]1OB1N | 340 | 28 |  |